Computed reactions, easiest found (gas phase, electronic energies; products apart)

CC1(C#CNS)NC1=O

| product | barrier (eV) | reaction energy (eV) |
|---|---|---|
| CC(=N)C#CNS.[C-]#[O+] | 1.38 ± 0.09 | -0.74 ± 0.03 |